Calculated barriers for different R in [R]CS(=O)(=O)Cl with borohydride (loss of chloride) (gas phase, electronic energies; relative to the pair in contact; products in contact; lowest routes found; machine-learned potential, ±0.7 kcal/mol)

R = propynyl: CC#CCS(=O)(=O)Cl.[BH4-] → B.CC#CC[SH](=O)=O.[Cl-]

R,barrier / kcal/mol,reaction energy / kcal/mol
propynyl,12,1
cyclobutyl,12,-1
chloro,12,0
chloromethyl,12,-2
trimethylsilyl,16,1
2-oxopropyl,16,2
allyl,13,0
vinyl,12,1